Computed reactant, transition state and product (gas phase, no zero-point energy; ±3 kJ/mol)

CB1SCO[C@@H](C)[C@@H]1S → C/C=C/S.CB1OCS1

20
reactant, positions in Å
C -1.33 -0.93 2.46
B -0.95 -0.69 0.96
S -1.84 -1.62 -0.26
C -1.08 -1.05 -1.84
O -0.52 0.21 -1.78
C 0.62 0.29 -0.92
C 1.39 1.51 -1.36
C 0.17 0.36 0.54
S 1.56 0.19 1.70
H -0.54 -1.50 2.95
H -1.40 0.02 3.00
H -2.27 -1.47 2.59
H -1.87 -1.02 -2.57
H -0.33 -1.80 -2.13
H 1.23 -0.61 -1.05
H 2.32 1.62 -0.80
H 0.78 2.41 -1.22
H 1.64 1.43 -2.42
H -0.29 1.34 0.72
H 2.17 1.35 1.42

20
transition state, 177 kJ/mol above the reactant
C -1.86 0.03 1.44
B -0.75 -0.51 0.46
S -0.68 -2.37 0.02
C -0.92 -1.45 -1.55
O -0.84 -0.13 -1.03
C 1.06 0.33 -0.47
C 1.10 1.63 -1.16
C 0.83 0.18 0.91
S 1.74 -1.06 1.83
H -1.69 -0.34 2.46
H -1.90 1.12 1.48
H -2.84 -0.34 1.12
H -1.90 -1.63 -1.99
H -0.14 -1.63 -2.29
H 1.48 -0.53 -0.98
H 2.12 2.00 -1.06
H 0.43 2.35 -0.69
H 0.86 1.54 -2.21
H 0.64 1.09 1.46
H 2.72 -0.24 2.24

20
product, 0 kJ/mol relative to the reactant
C -1.97 0.04 1.22
B -1.51 -0.77 -0.02
S -0.89 -2.47 -0.28
C -1.03 -1.58 -1.88
O -1.52 -0.36 -1.33
C 1.52 0.47 -0.18
C 1.19 1.69 -0.97
C 1.48 0.43 1.15
S 1.71 -1.07 2.05
H -1.39 -0.21 2.10
H -1.89 1.12 1.04
H -3.02 -0.18 1.44
H -1.75 -2.03 -2.55
H -0.06 -1.43 -2.36
H 1.80 -0.42 -0.72
H 2.00 1.96 -1.65
H 0.99 2.55 -0.32
H 0.30 1.52 -1.58
H 1.20 1.30 1.73
H 2.29 -0.52 3.12

Bond lengths, start to saddle to product (Å; atoms in order): B2-C8 1.59, 1.78, 3.43; O5-C6 1.43, 2.03, 3.36; B2-O5 2.92, 1.53, 1.38